Calculated relative energies of isomers, kcal/mol (gas phase, electronic energies; best shapes found; ±0.5 kcal/mol)

isomer,energy
C/C=C/C=C\C#N,0
C/C=C\C=C/C#N,1
C/C=C\C=C\C#N,2
C=C/C=C/CC#N,4
C=CC1C=CC=N1,10
N#CCC1C=CC1,15
C=CC1=CC[C]N1,40
C=C/C=C/C1C=N1,46

isomer,energy
C=C(/C=C/N(C)C)S(C)(=O)=O,0
C[N+](C)=CC1CC1=S(C)(=O)[O-],44
C=C(/C=C/N(C)C)S(=C)(=O)O,48